Calculated reactions and barriers (gas phase, electronic energies; reactants and products apart; closed-shell steps only)

NCC(F)[CH:3]=[O:4].OC=[C:2]=C=[NH:1]>>NC[C@H](F)[C@@H:3](/[C:2](C#[N:1])=C\O)[OH:4]
broken N1–H5; formed C2–C3, H5–O4
ΔE -54.8 ± 0.8 kcal/mol; Ea = 2.5 ± 0.8 kcal/mol

N=C=[C:1]=[CH:2]O.NC[CH:3](F)C=[O:4]>>N=C=[CH:1][CH:2](O)[O:4]/C=[C:3](\F)CN
broken C3–H5; formed C1–H5, C2–O4
ΔE -17.7 ± 0.8 kcal/mol; Ea = 35.7 ± 0.8 kcal/mol

N=[C:1]=C=[CH:2]O.NCC(F)[CH:3]=[O:4]>>N=[C:1](C#[C:2]O)[C@@H:3]([C@@H](F)CN)[OH:4]
broken C2–H5; formed C1–C3, H5–O4
ΔE -13.2 ± 0.8 kcal/mol; Ea = 36.9 ± 0.8 kcal/mol

* * *

C[C@@H]1CCO[C@H:1]([Cl:2])[CH2:3]1>>CC1CCO[CH:1]=[CH:3]1.[ClH:2]
broken C1–Cl2, C3–H4; formed Cl2–H4
ΔE 16.5 ± 0.6 kcal/mol; Ea = 37.3 ± 0.6 kcal/mol

C[C@H]1C[C@@H](Cl)[O:3][CH2:2][CH2:1]1>>C[C@@H](C[C@@H](Cl)[OH:3])[CH:1]=[CH2:2]
broken C1–H4, C2–O3; formed O3–H4
ΔE 10.3 ± 0.6 kcal/mol; Ea = 79.5 ± 0.6 kcal/mol

C[C@@H]1CC[O:1][C@H:2](Cl)[CH2:3]1>>CC(CC[OH:1])/[CH:3]=[CH:2]/Cl
broken O1–C2, C3–H4; formed O1–H4
ΔE 15.6 ± 0.6 kcal/mol; Ea = 83.5 ± 0.6 kcal/mol

C[C@@H]1CC[O:1][C@H:2](Cl)[CH2:3]1>>CC(CC[OH:1])/[CH:3]=[CH:2]\Cl
broken O1–C2, C3–H4; formed O1–H4
ΔE 14.3 ± 0.6 kcal/mol; Ea = 87.3 ± 0.6 kcal/mol

C[C@@H]1C[CH2:1][O:2][C@H:3](Cl)C1>>CC(C[CH3:1])C[C:3](Cl)=[O:2]
broken C1–O2, C3–H4; formed C1–H4
ΔE -8.3 ± 0.6 kcal/mol; Ea = 89.9 ± 2.1 kcal/mol

* * *

CC1(C)C[CH:3]([S:2][CH2:1]C)[O:4]N1>>CC(C)(C[CH:3]=[S:2])N[O:4][CH2:1]C
broken C1–S2, C3–O4; formed C1–O4
ΔE 18.9 ± 0.7 kcal/mol; Ea = 74.1 ± 0.7 kcal/mol

* * *

C/C(=C/[NH2:3])N=[C:2]=[CH:1]C>>Cc1c[nH:3][c:2]([CH2:1]C)n1
broken N3–H4; formed C1–H4, C2–N3
ΔE -45.5 ± 0.6 kcal/mol; Ea = 41.5 ± 0.6 kcal/mol

CC=[C:1]=N/C(C)=[CH:2]\N>>C/C=[C:1]1/N=C(C)[CH:2]1N
formed C1–C2
ΔE 1.1 ± 0.6 kcal/mol; Ea = 49.7 ± 0.6 kcal/mol

C/[C:3](N=[C:2]=C[CH3:1])=[CH:4]/N>>C[C:3]1([CH2:4]N)N=[C:2]1C=[CH2:1]
broken C1–H5; formed C2–C3, C4–H5
ΔE 14.8 ± 0.6 kcal/mol; Ea = 66.5 ± 0.6 kcal/mol

* * *

CC[N:1](C)[SiH](C)[CH3:2]>>CC[NH+:1](C)[SiH](C)[CH2-:2]
broken C2–H3; formed N1–H3
ΔE 49.6 ± 0.5 kcal/mol; Ea = 62.0 ± 0.5 kcal/mol

C[SiH](C)[N:3](C)[CH2:2][CH3:1]>>C[SiH](C)[NH:3]C.[CH2:1]=[CH2:2]
broken C1–H4, C2–N3; formed N3–H4
ΔE 19.7 ± 0.5 kcal/mol; Ea = 70.9 ± 0.5 kcal/mol

C[CH2:1][N:2](C)[SiH:3](C)C>>C/[CH:1]=[N:2]/C.C[SiH2:3]C
broken C1–H4, N2–Si3; formed Si3–H4
ΔE 34.1 ± 0.5 kcal/mol; Ea = 83.8 ± 0.5 kcal/mol

CC[N:1]([CH3:2])[SiH:3](C)C>>CC[N:1]=[CH2:2].C[SiH2:3]C
broken N1–Si3, C2–H4; formed Si3–H4
ΔE 38.1 ± 0.5 kcal/mol; Ea = 83.8 ± 0.5 kcal/mol

CCN(C)[SiH:1]([CH3:2])[CH3:3]>>CCN(C)[SiH:1]=[CH2:2].[CH4:3]
broken Si1–C3, C2–H4; formed C3–H4
ΔE 48.2 ± 0.5 kcal/mol; Ea = 89.6 ± 0.5 kcal/mol

CC[N:1]([CH3:2])[SiH:3](C)C>>CC[NH:1][Si:3](C)(C)[CH3:2]
broken N1–C2, Si3–H4; formed N1–H4, C2–Si3
ΔE -18.7 ± 0.5 kcal/mol; Ea = 108.9 ± 2.1 kcal/mol

* * *

CCC(CC)(C[OH:1])C/[CH:2]=[CH:3]/S>>CCC1(CC)C[O:1][CH:2]([CH2:3]S)C1
broken O1–H4; formed O1–C2, C3–H4
ΔE -11.8 ± 0.8 kcal/mol; Ea = 54.5 ± 0.8 kcal/mol

CCC(CC)(CO)C/[CH:1]=C/[SH:2]>>CCC(CC)(CO)C[CH2:1]C=[S:2]
broken S2–H3; formed C1–H3
ΔE 0.6 ± 0.8 kcal/mol; Ea = 60.1 ± 0.8 kcal/mol

CC[C:1](CC)(C/C=C/S)[CH2:2][OH:3]>>CC[CH:1](CC)C/C=C/S.[CH2:2]=[O:3]
broken C1–C2, O3–H4; formed C1–H4
ΔE 19.1 ± 0.8 kcal/mol; Ea = 93.9 ± 0.8 kcal/mol